COC1=CC(=O)NC1=O with 4 partners: lowest calculated barriers found (electronic energies, gas phase; relative to separate molecules)

barrier and reaction energy in kcal/mol
ozone → CO[C@@]12OOO[C@@H]1C(=O)NC2=O   5.1 ± 0.8   -48.6 ± 0.9
furan → CO[C@@]12C(=O)NC(=O)[C@@H]1[C@H]1C=C[C@@H]2O1   21.8 ± 1.0   -10.3 ± 1.0
phosphaethene → CO[C@@]12PC[C@@H]1C(=O)NC2=O   23.0 ± 2.1   -26.9 ± 0.8
formic acid → COC1(OC=O)CC(=O)NC1=O   27.7 ± 0.9   -12.8 ± 0.8